Substituent effects on [R]CS with 2-methoxybutadiene (addition), calculated (electronic energies, gas phase; relative to separate molecules; closed-shell steps only; lowest routes found; machine-learned potential, ±0.7 kcal/mol)

R = methoxy: C=CC(=C)OC.COCS → C=C(CCSCOC)OC

R,barrier / kcal/mol,reaction energy / kcal/mol
trimethylsilyl,51.4,-21.8
aminomethyl,52.5,-20.2
methylsulfinyl,55.9,-18.0
cyano,47.7,-24.3
propargyl,55.3,-20.3
fluoromethyl,52.0,-19.8
methoxy,54.8,-21.2